Computed reactant, transition state and product (gas phase, no zero-point energy; from a machine-learned potential, ±0.7 kcal/mol)

O=C(Cl)C1=C=NC=C1 → N#CC1(C(=O)Cl)C=C1 ([1,3] shift of a group)

Start (Å)
O 0.6 2.6 -0.3
C 0.5 1.6 -0.9
Cl 0.8 1.5 -2.7
C 0.0 0.3 -0.4
C -0.1 -0.9 -1.0
N -0.8 -1.9 -0.5
C -0.6 -1.5 0.8
C -0.2 -0.1 0.9
H -0.7 -2.2 1.6
H 0.1 0.4 1.8

Saddle point (Å), 18 kcal/mol above the start
O -0.6 -2.2 1.3
C 0.1 -1.7 0.5
Cl 1.4 -2.7 -0.3
C 0.1 -0.3 0.0
C 0.9 0.3 -0.9
N 1.2 1.2 -1.6
C -0.6 1.8 -0.4
C -0.7 0.7 0.4
H -0.1 2.7 -0.1
H -1.5 0.6 1.2

Product (Å), -31 kcal/mol from the start
O -1.2 -1.9 0.2
C -0.2 -1.4 -0.2
Cl 1.1 -2.4 -0.9
C 0.2 0.1 -0.0
C 1.5 0.5 -0.5
N 2.5 0.9 -0.8
C -1.0 1.0 -0.1
C -0.5 0.8 1.1
H -1.6 1.5 -0.8
H -0.5 1.0 2.1

Bond lengths, start to saddle to product (Å; atoms in order): N6-C7 1.40, 2.34, 3.57; C4-C7 2.27, 2.31, 1.51


CSN(C)C(C)CO → C=C(C)N(C)SC.O (loss of water)

Start (Å)
C -0.6 1.3 -2.5
S -0.4 1.6 -0.8
N -0.7 0.0 -0.1
C -1.9 -0.1 0.6
C 0.5 -0.7 0.4
C 1.5 -1.0 -0.6
C 1.1 0.0 1.6
O 0.3 0.3 2.7
H 0.2 0.6 -2.9
H -0.4 2.2 -3.0
H -1.6 0.9 -2.7
H -2.1 -1.1 0.9
H -2.8 0.3 -0.0
H -1.9 0.6 1.5
H 0.0 -1.6 0.8
H 2.3 -1.6 -0.2
H 1.0 -1.6 -1.4
H 1.9 -0.1 -1.0
H 2.0 -0.6 1.9
H 1.5 1.0 1.2
H 0.1 -0.5 3.1

Saddle point (Å), 73 kcal/mol above the start
C -0.6 1.3 -2.8
S -0.1 1.7 -1.1
N -0.6 0.2 -0.3
C -1.8 0.4 0.4
C 0.5 -0.4 0.4
C 1.5 -1.1 -0.5
C 1.0 0.1 1.6
O 0.0 -1.2 2.7
H -0.0 0.5 -3.1
H -0.3 2.2 -3.4
H -1.6 1.2 -2.8
H -2.1 -0.6 0.8
H -2.6 0.8 -0.2
H -1.7 1.0 1.3
H 0.0 -1.3 1.4
H 2.3 -1.6 0.1
H 1.0 -1.9 -1.1
H 2.0 -0.4 -1.2
H 2.0 -0.1 2.0
H 0.5 1.0 2.1
H 0.6 -1.8 3.1

Product (Å), -2 kcal/mol from the start
C -1.3 -0.0 -2.1
S -0.3 1.4 -1.6
N -0.0 1.2 0.0
C -1.1 1.4 0.9
C 1.0 0.3 0.4
C 2.1 0.1 -0.5
C 1.0 -0.2 1.7
O -0.9 -2.3 0.2
H -0.7 -0.9 -2.0
H -1.5 0.1 -3.2
H -2.2 -0.1 -1.5
H -1.7 0.5 1.2
H -1.8 2.2 0.5
H -0.7 1.8 1.9
H -0.3 -1.8 0.7
H 2.9 -0.5 -0.0
H 1.7 -0.5 -1.4
H 2.5 1.0 -0.9
H 1.9 -0.8 2.0
H 0.3 -0.0 2.4
H -1.0 -3.1 0.7

Bond lengths, start to saddle to product (Å; atoms in order): C5-H15 1.10, 1.42, 2.47; C7-O8 1.42, 1.89, 3.23; O8-H15 2.70, 1.26, 0.97


CS/C=C(\F)CC(N)(O)O → CS/C=C(\F)CC(N)=O.O (loss of water)

Start (Å)
C -0.0 4.0 -0.1
S 0.3 2.8 1.2
C -0.4 1.4 0.3
C -0.4 0.2 0.9
F 0.2 -0.0 2.1
C -0.9 -1.1 0.3
C 0.1 -2.0 -0.3
N 1.0 -2.5 0.7
O -0.5 -3.2 -0.8
O 0.8 -1.3 -1.3
H 0.5 3.8 -1.0
H -1.1 4.1 -0.3
H 0.4 4.9 0.3
H -0.9 1.5 -0.6
H -1.6 -0.8 -0.6
H -1.5 -1.6 1.0
H 1.5 -1.8 1.2
H 1.6 -3.2 0.4
H -0.9 -2.9 -1.7
H 1.5 -1.9 -1.6

Saddle point (Å), 33 kcal/mol above the start
C 0.3 3.8 -0.2
S 0.5 2.6 1.1
C -0.3 1.3 0.4
C -0.4 0.1 1.0
F 0.1 -0.1 2.2
C -1.1 -1.1 0.5
C -0.1 -2.2 -0.1
N 1.0 -2.4 0.7
O -0.5 -3.1 -0.8
O 0.2 -1.2 -1.8
H 0.7 3.5 -1.1
H -0.8 4.0 -0.3
H 0.8 4.7 0.1
H -0.7 1.4 -0.6
H -1.7 -0.9 -0.4
H -1.7 -1.6 1.2
H 1.3 -1.7 1.3
H 1.6 -3.1 0.4
H -0.4 -2.5 -1.7
H 1.1 -1.2 -2.0

Product (Å), -15 kcal/mol from the start
C 0.7 3.6 -0.4
S 0.9 2.5 1.0
C -0.0 1.1 0.4
C -0.3 0.1 1.1
F 0.2 -0.0 2.4
C -1.0 -1.2 0.6
C -0.0 -2.3 0.3
N 0.6 -2.9 1.4
O 0.2 -2.6 -0.8
O -0.6 -0.5 -2.5
H 1.0 3.2 -1.3
H -0.4 3.9 -0.5
H 1.3 4.5 -0.2
H -0.3 1.2 -0.6
H -1.6 -0.9 -0.3
H -1.7 -1.5 1.4
H 0.5 -2.4 2.3
H 1.3 -3.5 1.2
H -0.3 -1.3 -2.1
H -0.7 -0.6 -3.4

Changing bonds at start, saddle and product (Å; atoms numbered as listed): C7-O10 1.42, 1.99, 3.37; O9-H19 0.96, 1.10, 1.88; O10-H19 2.32, 1.38, 0.97